Calculated relative energies of isomers, kcal/mol (electronic energies, gas phase; best shapes found; ±0.6 kcal/mol)

CC1=NC(C=N)/C1=C\N < CC1=C(C=N)C(C=N)N1 < CC(=C=CN)/N=C/C=N
0, 5, 17